Calculated reaction path (gas phase, electronic energies; machine-learned potential, ±3 kJ/mol)

CBCC(C)(Cl)CO → CB/C=C(\C)CO.Cl (loss of hydrogen chloride)

20
reactant, positions in Å
C 2.27 1.31 -1.86
B 1.57 0.70 -0.61
C 0.05 0.33 -0.64
C -0.51 -0.53 0.48
C -0.37 0.11 1.85
Cl 0.43 -2.09 0.49
C -1.96 -0.91 0.19
O -2.53 -1.77 1.15
H 3.02 0.58 -2.20
H 2.85 2.20 -1.60
H 1.62 1.53 -2.70
H 2.21 0.54 0.38
H -0.20 -0.11 -1.61
H -0.49 1.29 -0.63
H 0.67 0.29 2.09
H -0.81 -0.53 2.61
H -0.90 1.06 1.85
H -2.01 -1.35 -0.82
H -2.55 -0.00 0.19
H -1.99 -2.56 1.17

20
transition state, 175 kJ/mol above the reactant
C 1.96 1.73 -1.88
B 1.39 1.07 -0.59
C 0.08 0.25 -0.63
C -0.62 -0.22 0.50
C -0.04 -0.21 1.86
Cl 0.20 -2.71 -0.12
C -2.05 -0.65 0.34
O -2.43 -1.68 1.20
H 2.74 1.06 -2.25
H 2.46 2.68 -1.69
H 1.24 1.86 -2.69
H 2.01 1.13 0.43
H 0.45 -0.92 -0.66
H -0.54 0.31 -1.53
H 1.03 -0.34 1.84
H -0.52 -0.95 2.49
H -0.26 0.79 2.27
H -2.23 -0.89 -0.71
H -2.64 0.23 0.60
H -1.85 -2.43 0.97

20
product, 56 kJ/mol relative to the reactant
C 2.16 1.41 -1.95
B 1.47 1.02 -0.60
C 0.04 0.44 -0.56
C -0.66 0.09 0.55
C -0.15 0.14 1.95
Cl 0.09 -3.15 -0.62
C -2.09 -0.39 0.41
O -2.37 -1.54 1.18
H 2.97 0.70 -2.13
H 2.65 2.39 -1.88
H 1.50 1.40 -2.82
H 2.09 1.15 0.41
H 0.29 -1.88 -0.58
H -0.49 0.33 -1.50
H 0.87 0.49 2.01
H -0.22 -0.85 2.40
H -0.79 0.79 2.55
H -2.33 -0.54 -0.64
H -2.75 0.39 0.80
H -1.90 -2.28 0.78

Bond lengths, start to saddle to product (Å; atoms in order): C3–H13 1.10, 1.23, 2.33; C4–Cl6 1.83, 2.70, 3.52; Cl6–H13 2.96, 1.89, 1.29


COCc1ccncc1.[OH-] → COCC1=C=C[N-]C=C1.O (hydrogen transfer between molecules)

20
reactant, positions in Å
C -0.27 0.77 0.48
O 0.83 1.46 1.08
C 0.41 2.73 1.51
C 0.19 -0.56 -0.03
C -0.58 -1.21 -0.99
C -0.16 -2.46 -1.42
N 0.95 -3.09 -0.99
C 1.68 -2.44 -0.08
C 1.35 -1.19 0.43
H -0.75 1.33 -0.33
H -1.05 0.61 1.24
H 1.28 3.25 1.92
H -0.36 2.66 2.28
H -0.00 3.31 0.68
H -1.46 -0.69 -1.38
H -0.73 -3.00 -2.17
H 2.58 -2.94 0.26
H 1.98 -0.70 1.15
O -2.41 0.99 -1.44
H -3.11 1.34 -2.00

20
transition state, 33 kJ/mol above the reactant
C -0.20 0.84 0.54
O 0.91 1.52 1.12
C 0.52 2.78 1.58
C 0.20 -0.50 -0.01
C -0.63 -1.07 -0.99
C -0.20 -2.33 -1.43
N 0.89 -3.01 -1.02
C 1.64 -2.41 -0.10
C 1.34 -1.16 0.44
H -0.65 1.44 -0.26
H -0.98 0.70 1.31
H 1.40 3.28 1.98
H -0.24 2.70 2.37
H 0.10 3.39 0.77
H -1.74 -0.27 -1.40
H -0.78 -2.85 -2.19
H 2.52 -2.95 0.24
H 1.99 -0.72 1.19
O -2.58 0.56 -1.60
H -3.11 0.20 -2.32

20
product, 26 kJ/mol relative to the reactant
C -0.12 0.89 0.51
O 0.97 1.51 1.20
C 0.58 2.74 1.73
C 0.25 -0.46 -0.03
C -0.65 -1.04 -0.95
C -0.23 -2.31 -1.37
N 0.89 -2.99 -1.01
C 1.69 -2.37 -0.14
C 1.41 -1.11 0.38
H -0.45 1.53 -0.31
H -0.96 0.79 1.20
H 1.46 3.19 2.20
H -0.21 2.63 2.47
H 0.21 3.42 0.95
H -2.11 -0.14 -1.48
H -0.84 -2.86 -2.09
H 2.59 -2.90 0.15
H 2.10 -0.64 1.08
O -2.93 0.41 -1.78
H -3.27 -0.12 -2.51

Bond lengths, start to saddle to product (Å; atoms in order): C5–H15 1.10, 1.43, 1.80; H15–O19 1.93, 1.20, 1.03


c1csc(COCc2ccncc2)c1 → C1#[SH]=C(COCc2ccncc2)C=C1 ([1,2] hydrogen shift)

25
reactant, positions in Å
C 0.50 -0.19 1.41
O 0.49 -0.24 -0.00
C 1.72 -0.71 -0.51
C -0.86 0.21 1.90
C -1.02 0.77 3.16
C -2.29 1.09 3.61
N -3.40 0.91 2.88
C -3.24 0.38 1.66
C -2.01 0.02 1.13
C 1.70 -0.58 -2.00
C 0.98 0.30 -2.74
C 1.22 0.16 -4.14
C 2.12 -0.82 -4.42
S 2.66 -1.60 -2.99
H 1.25 0.52 1.76
H 0.75 -1.18 1.81
H 2.55 -0.11 -0.09
H 1.89 -1.75 -0.21
H -0.16 0.95 3.80
H -2.44 1.52 4.59
H -4.14 0.25 1.08
H -1.93 -0.39 0.13
H 0.29 1.02 -2.31
H 0.75 0.77 -4.90
H 2.49 -1.14 -5.38

25
transition state, 373 kJ/mol above the reactant
C 0.60 -0.05 1.34
O 0.51 -0.21 -0.06
C 1.73 -0.65 -0.62
C -0.74 0.35 1.88
C -0.85 0.92 3.15
C -2.11 1.24 3.64
N -3.24 1.05 2.96
C -3.13 0.50 1.74
C -1.91 0.14 1.17
C 1.54 -0.73 -2.10
C 0.69 -0.01 -2.88
C 0.78 -0.30 -4.28
C 1.63 -1.29 -4.75
S 2.41 -1.84 -3.10
H 1.34 0.72 1.59
H 0.93 -0.98 1.81
H 2.53 0.06 -0.36
H 2.01 -1.62 -0.21
H 0.03 1.11 3.75
H -2.21 1.69 4.62
H -4.05 0.35 1.20
H -1.88 -0.30 0.18
H 0.03 0.73 -2.47
H 0.17 0.22 -5.00
H 3.06 -0.95 -3.97

25
product, 346 kJ/mol relative to the reactant
C 0.61 0.05 1.28
O 0.47 -0.15 -0.11
C 1.66 -0.65 -0.68
C -0.71 0.45 1.87
C -0.76 1.00 3.15
C -1.99 1.33 3.69
N -3.15 1.15 3.06
C -3.09 0.63 1.84
C -1.91 0.26 1.20
C 1.47 -0.73 -2.16
C 0.54 -0.17 -2.96
C 0.64 -0.54 -4.37
C 1.62 -1.39 -4.79
S 2.35 -1.85 -3.22
H 1.36 0.82 1.47
H 0.95 -0.88 1.75
H 2.49 0.02 -0.44
H 1.90 -1.64 -0.27
H 0.15 1.18 3.71
H -2.05 1.76 4.68
H -4.04 0.49 1.33
H -1.93 -0.16 0.21
H -0.22 0.49 -2.57
H -0.05 -0.10 -5.09
H 3.52 -1.22 -3.34

Changing bonds at start, saddle and product (Å; atoms numbered as listed): C13–H25 1.08, 1.66, 2.40; S14–H25 2.44, 1.41, 1.34